Lowest calculated barriers found (electronic energies, gas phase; products apart)

reactant: CCC(C)C(=C=C=S)C=O
product: CC/C(C)=C1/C(=C=S)C1O
barrier: 224 ± 9 kJ/mol
reaction energy: +92 ± 3 kJ/mol

reactant: CCC(C)C(=C=C=S)C=O
product: CCC(C)C=C=C=S.[C-]#[O+]
barrier: 245 ± 3 kJ/mol
reaction energy: +14 ± 3 kJ/mol

reactant: CCC(C)C(=C=C=S)C=O
product: CCC(C)C1=COSC#C1
barrier: 246 ± 9 kJ/mol
reaction energy: +216 ± 3 kJ/mol

reactant: CCC(C)C(=C=C=S)C=O
product: C=CCC.O=CC#CC=S
barrier: 263 ± 3 kJ/mol
reaction energy: +154 ± 3 kJ/mol

reactant: CCC(C)C(=C=C=S)C=O
product: CC1CCC(=C=S)/C1=C\O
barrier: 337 ± 3 kJ/mol
reaction energy: -79 ± 3 kJ/mol

reactant: OC1=CC2=C[C@@H]2[C@@H]1F
product: O/C(C=C1C=C1)=C\F
barrier: 155 ± 3 kJ/mol
reaction energy: -11 ± 2 kJ/mol

reactant: OC1=CC2=C[C@@H]2[C@@H]1F
product: OC1=C/C(=C\F)C=C1
barrier: 219 ± 3 kJ/mol
reaction energy: -255 ± 2 kJ/mol

reactant: OC1=CC2=C[C@@H]2[C@@H]1F
product: O=C1C=C2C[C@@H]2[C@@H]1F
barrier: 275 ± 3 kJ/mol
reaction energy: -81 ± 2 kJ/mol

reactant: OC1=CC2=C[C@@H]2[C@@H]1F
product: O=C=CC1=CC1CF
barrier: 342 ± 2 kJ/mol
reaction energy: -68 ± 2 kJ/mol